Easiest reactions found, calculated (electronic energies, gas phase; machine-learned potential)

Reactions of CN/C=C(/O)C(=C=C=O)OC

| product | barrier (kcal/mol) | reaction energy (kcal/mol) | kind |
|---|---|---|---|
| C/N=C/C(O)=C(\C=C=O)OC | 9.8 ± 0.8 | -5.3 ± 0.8 | [1,5] hydrogen shift |
| CO/C(C(C)=C=O)=C(\O)C=N | 69.7 ± 0.9 | -9.9 ± 0.8 | [1,5] shift of a group |

Reactions of C=C(O)C(=O)C1CO1

| product | barrier (kcal/mol) | reaction energy (kcal/mol) | kind |
|---|---|---|---|
| O=C1C[C@]1(O)[C@H]1CO1 | 41.1 ± 0.3 | 31.5 ± 0.3 |  |
| O/C(=C1/CO1)C1CO1 | 65.0 ± 2.0 | 39.9 ± 0.3 |  |
| CC(=O)C(=O)C1CO1 | 66.1 ± 0.3 | -4.2 ± 0.3 | [1,3] hydrogen shift |